Isomers by computed energy, kJ/mol (gas phase, no zero-point energy; best shapes found; ±3 kJ/mol)

| isomer | energy |
|---|---|
| N#CCC(=O)C(=O)CCl | 0 |
| N=C1CC(=O)/C(=C/Cl)O1 | 1 |
| N#CCC(=O)/C(O)=C\Cl | 16 |
| N=C=CC(=O)C(=O)CCl | 66 |
| N#C/C=C1/OC1(O)CCl | 118 |

| isomer | energy |
|---|---|
| CCN1C(C)=CCC1C | 0 |
| C=C(C)C/C(C)=N/CC | 39 |
| C=C(C)N(CC)C(=C)C | 74 |
| C=C([CH2-])[NH+](CC)C(=C)C | 316 |